Calculated reactions (electronic energies, gas phase; closed-shell steps only)

reaction, barrier (kJ/mol)
C/C=C1/CCC=NS1 -> C[C@H]1C2=S=N[C@@H]1CC2 | 282 ± 9
C/C=C1/CCC=NS1 -> C=C=CC.C=CN=S | 345 ± 9
C/C=C1/CCC=NS1 -> C=CC(=S)CCC=N | 349 ± 9
N=C1CCC(Cl)=C1Br -> NC1=CCC(Cl)=C1Br | 314 ± 2
N=C1CCC(Cl)=C1Br -> NC1=C(Br)C(Cl)=CC1 | 369 ± 2
N=C1CCC(Cl)=C1Br -> N#CCC/C(Cl)=C/Br | 405 ± 2
N=C1CCC(Cl)=C1Br -> CC/C(Cl)=C(/Br)C#N | 419 ± 2
N=C1CCC(Cl)=C1Br -> C/C=C(/Cl)C(Br)=C=N | 456 ± 3